Calculated reactions, lowest barriers found (gas phase, electronic energies; relative to the pair in contact; products in contact; ±0.6 kcal/mol)

Reactant: O=C/C=C/CO.[CH2-]C#N
Product: N#CCC(/C=C/[O-])CO
Reaction energy: -22.2 kcal/mol
Barrier: 6.1 kcal/mol

Reactant: O=C/C=C/CO.[CH2-]C#N
Product: CC#N.O=C/C=[C-]/CO
Reaction energy: 14.6 kcal/mol
Barrier: 22.0 kcal/mol

Reactant: O=C/C=C/CO.[CH2-]C#N
Product: CC#N.O=[C-]/C=C/CO
Reaction energy: 24.3 kcal/mol
Barrier: 31.6 kcal/mol